Computed barriers and reaction energies (gas phase, electronic energies; products apart; ±0.4 kcal/mol)

C[C:1](/C=C/SC=O)([OH:2])[F:3] → C[C:1](/C=C/SC=O)=[O:2].[FH:3] (loss of hydrogen fluoride): broken C1–F3, O2–H4; formed F3–H4; ΔE 6.4 kcal/mol; barrier 39.5 kcal/mol

O=CS/C=C/[C:2](O)([CH3:1])[F:3] → O=CS/C=C/[C:2](O)=[CH2:1].[FH:3] (loss of hydrogen fluoride): broken C1–H4, C2–F3; formed F3–H4; ΔE 16.5 kcal/mol; barrier 53.6 kcal/mol

C[C:1](O)([F:2])/[CH:3]=C/SC=O → C[C:1](O)=[C:3]=CSC=O.[FH:2] (loss of hydrogen fluoride): broken C1–F2, C3–H4; formed F2–H4; ΔE 34.2 kcal/mol; barrier 65.4 kcal/mol

O=CS/C=C/[C:2](F)([CH3:1])[OH:3] → O=CS/C=C/[C:2](F)=[CH2:1].[OH2:3] (loss of water): broken C1–H4, C2–O3; formed O3–H4; ΔE 19.8 kcal/mol; barrier 76.0 kcal/mol

C[C:1](F)([OH:2])/[CH:3]=C/SC=O → C[C:1](F)=[O:2].O=CSC=[CH2:3] (fragmentation): broken C1–C3, O2–H4; formed C3–H4; ΔE 5.8 kcal/mol; barrier 81.2 kcal/mol

O=CS/C=C/[C:2](F)([CH3:1])[OH:3] → O=CS/C=C/[C:2](F)=[O:3].[CH4:1] (loss of methane): broken C1–C2, O3–H4; formed C1–H4; ΔE 2.7 kcal/mol; barrier 88.0 kcal/mol

* * *

C(=[N:2][CH2:1][OH:4])=[O:3] → C(#[N:2])[OH:3].[CH2:1]=[O:4] (loss of formaldehyde): broken C1–N2, O4–H5; formed O3–H5; ΔE 38.9 kcal/mol; barrier 44.0 kcal/mol

O=[C:2]=N[CH2:1][OH:3] → O=[C:2](N=[CH2:1])[OH:3] ([1,3] shift of a group): broken C1–O3; formed C2–O3; ΔE 0.4 kcal/mol; barrier 53.1 kcal/mol

O=C=[N:2][CH2:1][OH:3] → O=C=[NH:2].[CH2:1]=[O:3] (loss of formaldehyde): broken C1–N2, O3–H4; formed N2–H4; ΔE 14.3 kcal/mol; barrier 55.5 kcal/mol

O=[C:2]=N[CH2:1]O → O=[CH:2]/N=[CH:1]/O ([1,3] hydrogen shift): broken C1–H3; formed C2–H3; ΔE 4.1 kcal/mol; barrier 65.0 kcal/mol

O=C=N[CH2:1][OH:2] → O=C=N[CH:1]=[O:2].[H:3][H:4] (loss of hydrogen): broken C1–H3, O2–H4; formed H3–H4; ΔE 19.0 kcal/mol; barrier 91.0 kcal/mol

* * *

[N-]=[N+:3]=[N:2]/C=[CH:1]/Br → Br[CH:1]1C=[N:2]1.N#[N:3] (loss of nitrogen): broken N2–N3; formed C1–N2; ΔE -28.3 kcal/mol; barrier 30.6 kcal/mol

Br/[CH:1]=C/N=[N+]=[N-:2] → Br[CH:1]1C=NN=[N:2]1 (ring closure (ring of 5)): formed C1–N2; ΔE -4.7 kcal/mol; barrier 31.8 kcal/mol